Computed reactions, easiest found (electronic energies, gas phase; reactants and products apart; closed-shell steps only)

**CCC(C)(S)CN(C)C**
1. CC[C@]1(C)S[C@@H]1N(C)C.[H][H]; Ea = 270 ± 3 kJ/mol; ΔE 116 ± 3 kJ/mol
2. C=C(CC)CN(C)C.S; Ea = 271 ± 3 kJ/mol; ΔE 83 ± 3 kJ/mol
3. CCC(C)=S.CN(C)C; Ea = 306 ± 3 kJ/mol; ΔE 77 ± 3 kJ/mol
4. CC.CC(=S)CN(C)C; Ea = 312 ± 3 kJ/mol; ΔE 75 ± 3 kJ/mol
**CC(Cl)OC=C=C=S**
1. C=CCl.O=CC=C=S; Ea = 203 ± 2 kJ/mol; ΔE 22 ± 2 kJ/mol
2. CC(Cl)C(=C=S)C=O; Ea = 214 ± 2 kJ/mol; ΔE -97 ± 2 kJ/mol
3. C=COC=C=C=S.Cl; Ea = 219 ± 2 kJ/mol; ΔE 90 ± 2 kJ/mol
4. CC=O.S=C=C=CCl; Ea = 220 ± 2 kJ/mol; ΔE 70 ± 2 kJ/mol
5. C#CC=S.CC(=O)Cl; Ea = 232 ± 3 kJ/mol; ΔE 36 ± 2 kJ/mol
**CSC1=CNC(O[SiH3])C(S)=C1**
1. CSc1cncc(S)c1.O[SiH3]; Ea = 119 ± 3 kJ/mol; ΔE -31 ± 3 kJ/mol
2. CSC1=C[C@H](S)[C@@H]2N[C@H]1[SiH2]O2; Ea = 217 ± 3 kJ/mol; ΔE -42 ± 3 kJ/mol
3. CSC1=CC(S)=C(O[SiH3])NC1; Ea = 238 ± 3 kJ/mol; ΔE 13 ± 3 kJ/mol
4. CSC1=C[C@H](S)[C@H](O[SiH3])N=C1; Ea = 242 ± 3 kJ/mol; ΔE 29 ± 3 kJ/mol
5. CS[C@]12C=C(S)[C@H](NC1)O[SiH2]2; Ea = 253 ± 3 kJ/mol; ΔE -19 ± 3 kJ/mol
6. CSC1=C[C@]2(S)[C@H](O[SiH3])N2C1; Ea = 294 ± 3 kJ/mol; ΔE 105 ± 3 kJ/mol
**NN1CCC1=C=S**
1. N=NCCC#CS; Ea = 105 ± 2 kJ/mol; ΔE -9 ± 2 kJ/mol
2. [NH2+]=NCCC#C[S-]; Ea = 115 ± 9 kJ/mol; ΔE 82 ± 2 kJ/mol
3. NC(=S)C1=NCC1; Ea = 179 ± 2 kJ/mol; ΔE -221 ± 2 kJ/mol
**S=C1N[C@H]2N[C@]1(Cl)[SiH2]2**
1. [SiH2-]C1(Cl)[NH+]=CNC1=S; Ea = 129 ± 2 kJ/mol; ΔE 89 ± 2 kJ/mol
2. N=CNC(=S)C(=[SiH2])Cl; Ea = 172 ± 9 kJ/mol; ΔE 58 ± 2 kJ/mol
3. SC1=N[C@H]2N[C@]1(Cl)[SiH2]2; Ea = 178 ± 2 kJ/mol; ΔE 32 ± 2 kJ/mol
4. [S-]C1=N[C@H]2[NH2+][C@]1(Cl)[SiH2]2; Ea = 248 ± 2 kJ/mol; ΔE 128 ± 2 kJ/mol
**COCC(=O)F.NC(=O)C(=O)O**
1. COCC(O)(F)OC(=N)C(=O)O; Ea = 100 ± 4 kJ/mol; ΔE 51 ± 4 kJ/mol
2. COCC(=O)NC(=O)C(=O)O.F; Ea = 215 ± 4 kJ/mol; ΔE 17 ± 4 kJ/mol
3. CO/C=C(\F)OC(O)(O)C(N)=O; Ea = 217 ± 4 kJ/mol; ΔE 120 ± 4 kJ/mol
4. COCC(O)(F)NC(=O)C(=O)O; Ea = 228 ± 4 kJ/mol; ΔE -10 ± 4 kJ/mol
**CNN(SN)C(C)N**
1. CC=N.CNNSN; Ea = 246 ± 2 kJ/mol; ΔE 83 ± 2 kJ/mol
2. C=N.CC(N)NSN; Ea = 316 ± 2 kJ/mol; ΔE -5 ± 2 kJ/mol
**C=C(C)N(O)C1CC=NC1**
1. C1=CN=CC1.CC(C)=NO; Ea = 216 ± 3 kJ/mol; ΔE 8 ± 3 kJ/mol
2. C=C(C)/N=C1/CC=NC1.O; Ea = 264 ± 3 kJ/mol; ΔE -112 ± 3 kJ/mol
3. C=C(C)N(O)C1C[C]NC1; Ea = 343 ± 3 kJ/mol; ΔE 138 ± 3 kJ/mol
4. C=NCC(=C)N(O)C(=C)C; Ea = 390 ± 9 kJ/mol; ΔE 98 ± 3 kJ/mol